Lowest calculated barriers found (gas phase, no zero-point energy; relative to separate molecules; products apart, ions in contact; machine-learned potential)

Start: CC1=C(CCN)C([SiH3])(S)C1
1. C=C(C)/C(CCN)=C(\[SiH3])S; barrier 27.9 ± 0.7 kcal/mol; ΔE = -5.1 ± 0.7 kcal/mol
2. C[C@@H]1C[C@@]2([SiH3])S[C@@]12CCN; barrier 52.4 ± 0.7 kcal/mol; ΔE = -2.8 ± 0.7 kcal/mol
3. C=C1[C@@H](C)C[C@@]1([SiH3])S.C=N; barrier 55.9 ± 0.7 kcal/mol; ΔE = 24.6 ± 0.7 kcal/mol
4. CC(C)=C(CCN)C([SiH3])=S; barrier 64.2 ± 0.7 kcal/mol; ΔE = -3.3 ± 0.7 kcal/mol
5. C/C(=C\CCN)CC([SiH3])=S; barrier 64.4 ± 0.7 kcal/mol; ΔE = -0.9 ± 0.7 kcal/mol
6. CC1=C(CCN)[SH+][C-]([SiH3])C1; barrier 67.6 ± 2.1 kcal/mol; ΔE = 29.2 ± 0.7 kcal/mol

* * *

Start: CC[SiH](OC)C(=C=O)CC=O
1. CC[Si@@H](OC)[C@@H]1C=COC1=O; barrier 41.8 ± 0.8 kcal/mol; ΔE = -13.9 ± 0.8 kcal/mol
2. CC[Si@@H](OC)[C@H]1C=COC1=O; barrier 42.5 ± 0.8 kcal/mol; ΔE = -13.5 ± 0.8 kcal/mol
3. CC[Si]1(OC)OCCC1=C=O; barrier 44.5 ± 0.8 kcal/mol; ΔE = -39.1 ± 0.8 kcal/mol
4. CC/[Si](OC)=C1/CCOC1=O; barrier 56.0 ± 0.8 kcal/mol; ΔE = 1.9 ± 0.8 kcal/mol
5. CO[Si@@H]1CCC(=O)[C@@H]1CC=O; barrier 70.0 ± 0.8 kcal/mol; ΔE = -11.9 ± 0.8 kcal/mol
6. CC[SiH](OC)C(=C=O)/C=C/O; barrier 71.3 ± 0.8 kcal/mol; ΔE = 7.7 ± 0.8 kcal/mol
7. CC/[Si](OC)=C1/CC(O)C1=O; barrier 83.4 ± 2.2 kcal/mol; ΔE = 32.4 ± 0.8 kcal/mol

* * *

Start: C[C@@H](CS)N1NC[C@H]1Cl
1. C=N.CC(CS)/N=C/Cl; barrier 42.8 ± 2.1 kcal/mol; ΔE = -9.7 ± 0.6 kcal/mol

* * *

Start: N#C/N=C\Cl.OC1=CC(Cl)O1
1. N#CN(CCl)[C@@H]1C(=O)O[C@H]1Cl; barrier 38.2 ± 0.8 kcal/mol; ΔE = -42.1 ± 0.8 kcal/mol
2. O[C@@]12O[C@@H](Cl)[C@@H]1N=C=N[C@@H]2Cl; barrier 41.7 ± 0.8 kcal/mol; ΔE = -3.3 ± 0.8 kcal/mol
3. N#CN(CCl)C1(O)C=C(Cl)O1; barrier 41.9 ± 0.8 kcal/mol; ΔE = -15.5 ± 0.8 kcal/mol

* * *

Start: C/C=C\C(C)C=O
1. C=C[C@@H]1[C@@H](C)[C@@H]1O; barrier 39.1 ± 0.3 kcal/mol; ΔE = 17.6 ± 0.3 kcal/mol
2. C=C/C=C/C.C=O; barrier 61.4 ± 0.3 kcal/mol; ΔE = 27.2 ± 0.3 kcal/mol
3. C[C@@H]1C[C@@]1(C)C=O; barrier 65.4 ± 0.3 kcal/mol; ΔE = 1.3 ± 0.3 kcal/mol
4. CC1=CC(C)OC1; barrier 68.2 ± 0.3 kcal/mol; ΔE = -2.6 ± 0.3 kcal/mol
5. C/C=C\C(C)=C\O; barrier 70.8 ± 0.3 kcal/mol; ΔE = 5.7 ± 0.3 kcal/mol

* * *

Start: OCP(N=S)#[N+][S-]
1. OCP12=N[S+]1N2[S-]; barrier 4.5 ± 2.8 kcal/mol; ΔE = -12.4 ± 2.1 kcal/mol
2. C=O.[S-][N+]#P=NS; barrier 26.0 ± 2.1 kcal/mol; ΔE = 6.9 ± 2.1 kcal/mol
3. OCSN=P#[N+][S-]; barrier 35.3 ± 2.1 kcal/mol; ΔE = -16.6 ± 2.1 kcal/mol

* * *

Start: C=CC1=C(P)C1Cl
1. C=CC1(Cl)C=C1P; barrier 30.0 ± 0.5 kcal/mol; ΔE = 6.1 ± 0.5 kcal/mol
2. C=CC1=CC1=P.Cl; barrier 30.2 ± 0.5 kcal/mol; ΔE = 18.2 ± 0.5 kcal/mol
3. C/C=C1\C(=P)C1Cl; barrier 35.0 ± 0.5 kcal/mol; ΔE = 0.5 ± 0.5 kcal/mol
4. PC1=CC/1=C\CCl; barrier 35.5 ± 0.5 kcal/mol; ΔE = 11.1 ± 0.5 kcal/mol
5. C=C=C1C=C1P.Cl; barrier 47.8 ± 0.5 kcal/mol; ΔE = 45.6 ± 0.5 kcal/mol
6. C/C=C1C(P)=C/1Cl; barrier 71.1 ± 0.5 kcal/mol; ΔE = 13.3 ± 0.5 kcal/mol

* * *

Start: NC([O-])/C=C/CF
1. N.O=C/C=[C-]/CF; barrier 40.8 ± 0.5 kcal/mol; ΔE = 10.4 ± 0.5 kcal/mol